Calculated relative energies of isomers, kcal/mol (gas phase, no zero-point energy; best shapes found; from a machine-learned potential)

CC(F)(CP(N)CS)SSN < CSC(C)(F)SNP(N)CS < CSC(F)(CP(N)CS)SN
0.0, 3.1 ± 0.8, 12.4 ± 0.8

---

C=CCCC(O)N(C)C < CN(C)CCCC1CO1 < C=CCCCON(C)C < C=CCCCN(C)OC < C=CCCC[N+](C)(C)[O-]
0.0, 14.9 ± 0.6, 35.8 ± 0.6, 37.3 ± 0.6, 45.9 ± 0.6

---

CCC(C)[SiH]=S < C/C=C(\C)[SiH2]S < C=C(CC)[SiH2]S < CCC1(C)[SiH2]S1 < CCC1(C)[SiH-][SH+]1
0.0, 3.5 ± 0.4, 5.6 ± 0.4, 10.6 ± 0.4, 40.3 ± 0.4

---

C/N=C/C(SC)=C(C)C < C=N/C=C(/SC)C(C)C < CSC1=CN(C)C1(C)C < C=[S+][C-](/C=N/C)C(C)C
0.0, 3.0 ± 0.6, 15.5 ± 0.6, 28.4 ± 0.6

---

FC1=CSCCC1 < FC1(C=S)CCC1 < FCC1(C=S)CC1
0.0, 22.0 ± 0.5, 24.5 ± 0.5

---

CN(C)C(O)CBr < CN(C)OCCBr < CON(C)CCBr < C[N+](C)([O-])CCBr
0.0, 37.0 ± 0.5, 37.2 ± 0.5, 47.4 ± 0.5

---

NCC(O)C(=O)S < NCC(O)C(O)=S < O[C@@H]1CN[C@@]1(O)S
0.0, 4.2 ± 0.5, 22.0 ± 0.5

---

[SiH3]C/C([SiH3])=C\C=C\Cl < [SiH3]C/C([SiH3])=C/C=C/Cl < [SiH3]C[C@]1([SiH3])[C@@H]2[C@@H](Cl)[C@H]21
0.0, 1.2 ± 0.6, 31.4 ± 0.6

---

CN(C)C(O)Cc1ccncc1 < CN(CO)CCc1ccncc1 < CN(C)OCCc1ccncc1 < CON(C)CCc1ccncc1 < C[N+](C)([O-])CCc1ccncc1
0.0, 3.2 ± 0.8, 36.2 ± 0.8, 38.8 ± 0.8, 46.7 ± 0.8

---

C[C@@H]1OCC2=C(F)CC[C@]21C < CCOCC1=C(F)CC=C1C < CCOCC1=C(C)CC=C1F < CCOC=C=C(C)C/C=C/F
0.0, 10.3 ± 0.8, 10.8 ± 0.8, 44.4 ± 0.8